[1,5] hydrogen shift, calculated barrier and reaction energy (electronic energies, gas phase; closed-shell steps only)

(barrier, reaction energy; kcal/mol)
- N=C/C(C(=O)S)=[N+](/[O-])Br → N/C=C(\C([O-])=S)[N+](=O)Br: 7.2 ± 0.6, 6.3 ± 0.6
- C=C=C(C(=C)N)/C(=C\O)CC → C=C/C(C(=C)N)=C(\C=O)CC: 24.6 ± 0.8, -18.2 ± 0.8
- C/C=C1/SN(C)C(C)C1=S → C=CC1=C(S)C(C)N(C)S1: 27.0 ± 0.7, -1.9 ± 0.7
- C#C/C(C=S)=C(/C)O → C#C/C(=C/S)C(=C)O: 30.1 ± 0.6, 11.1 ± 0.6
- CCC1=C(/C(C)=N/CCl)S1 → C/C=C1\S\C1=C(/C)NCCl: 32.1 ± 0.7, -13.3 ± 0.7
- C/N=C\C=C(\Br)[SiH2]C → C=N/C=C\C(Br)[SiH2]C: 35.7 ± 0.6, -1.7 ± 0.6
- C=C(/C=N\O)C(=O)P(C)C → C/C(=C\N=O)C(=O)P(C)C: 36.7 ± 0.7, 13.8 ± 2.1
- C/N=N\C=N/O → CN/N=C\N=O: 38.0 ± 0.4, 2.5 ± 0.4
- C#C/C(=C/C=C\C)C(=O)Cl → C#CC(/C=C\C=C)C(=O)Cl: 42.8 ± 0.7, 6.9 ± 0.7
- O=C=C=C(S)CPS → OC#CC(=S)CPS: 46.4 ± 0.6, 16.5 ± 0.6
- CC(=N)/N=C(C)/C(C)=N\N → C=C(/N=C(/C)N)/C(C)=N\N: 48.5 ± 0.7, -2.2 ± 0.7
- BCC(=C=C)C(=C)C → BCC(C#C)=C(C)C: 50.5 ± 0.6, -0.6 ± 0.6
- CCC(=O)C1=C=CCC=N1 → CCC(=O)C1=NCCC#C1: 55.5 ± 0.7, 14.9 ± 0.7
- C=C1N=C(C)COC1=O → C=C1COC(=O)C(C)=N1: 92.2 ± 0.6, 0.6 ± 0.6
- O=C1CBC=C1Cl → OC1=C(Cl)C=BC1: 94.8 ± 0.5, 52.0 ± 0.5